Calculated barriers (gas phase, no zero-point energy; relative to the pair in contact; closed-shell steps only; ±0.6 kcal/mol)

Start: CC#C/C=C\C#[NH+].O

| product | barrier (kcal/mol) | kind |
|---|---|---|
| C/C([OH2+])=C1\C=C[C]N1 | 66.1 |  |